Calculated barriers (gas phase, no zero-point energy; from a machine-learned potential)

reactant: CCCC/C(=C/C=[NH:2])[CH3:1]
product: CCCCC(/C=C\[NH2:2])=[CH2:1]
bonds: broken C1–H3; formed N2–H3
barrier: 46.8 ± 0.6 kcal/mol

reactant: C/C([CH2:3][CH2:2][CH2:1]C)=[CH:4]\C=N
product: CC(=[CH2:3])[CH2:4]C=N.C[CH:1]=[CH2:2]
bonds: broken C1–H5, C2–C3; formed C4–H5
barrier: 61.6 ± 0.6 kcal/mol

reactant: CCCC/C(C)=[CH:1]/C=[NH:2]
product: CCCCC(C)=[C:1]=C[NH2:2]
bonds: broken C1–H3; formed N2–H3
barrier: 70.5 ± 0.6 kcal/mol

reactant: CCCC/C([CH3:1])=[CH:2]/[CH:3]=[NH:4]
product: CCCCC(=[CH2:1])[CH:2]1[CH2:3][NH:4]1
bonds: broken C1–H5; formed C2–N4, C3–H5
barrier: 76.7 ± 2.1 kcal/mol

reactant: CCC[CH2:1]/C(C)=C/C=[NH:2]
product: CCC/[CH:1]=C(C)/C=C/[NH2:2]
bonds: broken C1–H3; formed N2–H3
barrier: 92.6 ± 0.6 kcal/mol

reactant: CC[CH2:1]C/[C:2](C)=C/C=[NH:3]
product: CC[C@H:1]1C[C@:2]1(C)/C=C/[NH2:3]
bonds: broken C1–H4; formed C1–C2, N3–H4
barrier: 99.7 ± 0.7 kcal/mol